Easiest reactions found, calculated (electronic energies, gas phase; products apart; closed-shell steps only; from a machine-learned potential)

reaction, barrier, reaction energy (kcal/mol)
CC(C)(CN)C1(C)CC1 >> C=C(CC)C(C)(C)CN  77 ± 1  -6 ± 1
CC(C)(CN)C1(C)CC1 >> CC[C@@]1(C)[C@@H](N)C1(C)C  79 ± 2  -3 ± 1
CC(C)(CN)C1(C)CC1 >> C=N.CC(C)C1(C)CC1  101 ± 1  20 ± 1
CC(C)(CN)C1(C)CC1 >> C.CC(C)(CN)C1=CC1  103 ± 2  41 ± 1
CC(C)(CN)C1(C)CC1 >> CC(C)(N)CC1(C)CC1  115 ± 1  -3 ± 1